Computed reactions, easiest found (gas phase, no zero-point energy; reactants and products apart; closed-shell steps only; machine-learned potential)

Start: CP(C)C1(N)NCC=CO1
* CP(C)C(=N)NC/C=C\O, activation energy 26 ± 1 kcal/mol, reaction energy 1 ± 1 kcal/mol
* CP(C)C(=N)NCCC=O, activation energy 36 ± 1 kcal/mol, reaction energy -8 ± 1 kcal/mol
* CP(C)/C(N)=N\CCC=O, activation energy 40 ± 1 kcal/mol, reaction energy -4 ± 1 kcal/mol
* CP(C)C1=NCC=CO1.N, activation energy 62 ± 1 kcal/mol, reaction energy 7 ± 1 kcal/mol
* CP(C)C(=N)O/C=C\CN, activation energy 64 ± 1 kcal/mol, reaction energy 9 ± 1 kcal/mol

* * *

Start: CO[C@@H]1CPC[C@H]1C
* C=PCC(C)COC, activation energy 83 ± 2 kcal/mol, reaction energy 21 ± 1 kcal/mol
* C=PCC(C)[CH-][OH+]C, activation energy 107 ± 1 kcal/mol, reaction energy 102 ± 1 kcal/mol

* * *

Start: CO[C@@H](N(N)N)[C@@](C)(N)O
* COC(C(C)=N)N(N)N.O, activation energy 45 ± 1 kcal/mol, reaction energy 14 ± 1 kcal/mol

* * *

Start: C[C@@H]1SCC[C@@H]1N
* CC1C=CCS1.N, activation energy 70 ± 1 kcal/mol, reaction energy 14 ± 1 kcal/mol
* C=CC(N)CCS, activation energy 72 ± 1 kcal/mol, reaction energy 20 ± 1 kcal/mol
* C=C[C@H](N)[C@H](C)S, activation energy 78 ± 2 kcal/mol, reaction energy 19 ± 1 kcal/mol
* CCSCCC=N, activation energy 99 ± 1 kcal/mol, reaction energy 16 ± 1 kcal/mol
* CCSC(C)C=N, activation energy 102 ± 1 kcal/mol, reaction energy 14 ± 1 kcal/mol

* * *

Start: C[C@@H]1C[C@H]2[C@@H](O)SN(C)[C@@]12C
* C[C@@H]1C[C@@H](C=O)[C@@]1(C)N(C)S, activation energy 49 ± 1 kcal/mol, reaction energy 5 ± 1 kcal/mol
* C[C@@H]1CC[C@@]1(C)N(C)SC=O, activation energy 88 ± 1 kcal/mol, reaction energy 1 ± 1 kcal/mol

* * *

Start: NC1(C=S)CC1.OCC(O)O
* NC1(C(S)OCC(O)O)CC1, activation energy 29 ± 1 kcal/mol, reaction energy -8 ± 1 kcal/mol
* CC[C@@]1(N)S[C@H]1O[C@H](O)CO, activation energy 46 ± 1 kcal/mol, reaction energy -21 ± 1 kcal/mol